Calculated reactions, lowest barriers found (electronic energies, gas phase; products apart; closed-shell steps only; from a machine-learned potential, ±0.6 kcal/mol)

product, barrier, reaction energy (kcal/mol)

C#CP(N)C#CCC
C=C1C(=C=CC)P1N	42.4	3.7
C#CP=C=C=CC.N	52.9	30.6  (loss of ammonia)
CCC#CC=C=PN	58.5	-0.3  ([1,3] shift of a group)
C#C.CC=C=C=PN	59.5	31.7  (loss of acetylene)
C#C.CCC#CP=N	72.5	31.9  (loss of acetylene)
C#CCC.C#CP=N	80.2	34.0

* * *

COC(N)CN(C)/C=C/[SiH2]C
CO.C[SiH2]/C=C/N(C)CC=N	58.1	17.9  (loss of methanol)
CO[C@H]1CN(C)C[C@@H]([SiH2]C)N1	73.4	-4.4
CO/C=C/N(C)/C=C/[SiH2]C.N	74.9	19.0  (loss of ammonia)
C=C(N)OC.CN/C=C/[SiH2]C	82.8	13.2
C/N=C/C(N)OC.C=C[SiH2]C	86.7	22.4

* * *

CN/C(N)=C(\CN)N(C)O
C/N=C(\CN)C(=N)NC.O	17.1	-35.8  (loss of water)
C/N=C(\N)C(CN)N(C)O	58.7	-9.4  ([1,3] hydrogen shift)
CN[C@H](N)[C@]1(CN)ON1C	80.1	9.2

* * *

OC1=NC(O)NC1
NC/C(O)=N\C=O	39.2	2.6
O=C1CNC(O)N1	42.0	-12.0  ([1,3] hydrogen shift)
O.OC1=NC=NC1	49.8	7.2  (loss of water)
N=C(O)CNC=O	54.3	-7.5
O.Oc1c[nH]cn1	65.2	0.0  (loss of water)
N=C(O)C/N=C/O	69.5	2.9
O.O=C1CNC=N1	75.5	1.6  (loss of water)